Easiest reactions found, calculated (electronic energies, gas phase)

From C=C1/C(=C/S)CC1(S)C=O
→ C=C(C=[SH+])C(=C)/C(S)=C/[O-]: barrier 136 ± 9 kJ/mol, reaction energy 99 ± 9 kJ/mol
→ O=CCC1=C(S)C/C1=C\S: barrier 226 ± 3 kJ/mol, reaction energy 2 ± 3 kJ/mol
→ C=C(CS)C(=C)C(=S)C=O: barrier 232 ± 3 kJ/mol, reaction energy -7 ± 3 kJ/mol
→ C=C=C(CS)CC(=S)C=O: barrier 233 ± 3 kJ/mol, reaction energy 41 ± 3 kJ/mol
→ S[C@@H]1C2=C3CO[C@@H]1[C@@]3(S)C2: barrier 337 ± 3 kJ/mol, reaction energy 289 ± 3 kJ/mol

* * *

From CC1=CC[C@@H]2O[C@H]1S2
→ C/C(C=O)=C/CC=S: barrier 120 ± 9 kJ/mol, reaction energy -19 ± 3 kJ/mol
→ C/C(C=S)=C/CC=O: barrier 135 ± 3 kJ/mol, reaction energy -29 ± 3 kJ/mol

* * *

From C=C(N)C1=CCC1(C)N
→ C=C/C(C(=C)N)=C(\C)N: barrier 119 ± 3 kJ/mol, reaction energy -42 ± 3 kJ/mol
→ C/C(N)=C1\C=CC1(C)N: barrier 353 ± 3 kJ/mol, reaction energy 6 ± 3 kJ/mol